Calculated reactions (gas phase, electronic energies; relative to separate molecules; closed-shell steps only; from a machine-learned potential)

CC(O)(Br)CN.ONC1O[SiH2]1
- CC(Br)(CN)O[SiH2]OCNO: barrier 62 ± 3 kJ/mol


CC(C)(C#N)C1OCO1
- C=O.CC(C)(C#N)C=O: barrier 174 ± 3 kJ/mol


F.NCCN=C=S
- NCCNC(F)=S: barrier 155 ± 2 kJ/mol
- NCC/N=C(\F)S: barrier 166 ± 2 kJ/mol


O=[N+]([O-])O.O=[N+]([O-])c1ccc(CN=C=S)cc1
- O=[N+]([O-])c1ccc(C/N=C2\ON(O)OS2)cc1: barrier 180 ± 5 kJ/mol
- O=[N+]([O-])[C@@]12C=CC(CN=C=S)=C[C@@H]1ON(O)O2: barrier 207 ± 5 kJ/mol


OCOC1=C=C(F)OCC1
- C=O.O=C1C=C(F)OCC1: barrier 31 ± 3 kJ/mol
- O=C1CCOC(F)=C1CO: barrier 174 ± 3 kJ/mol
- C=O.OC1=C=C(F)OCC1: barrier 234 ± 3 kJ/mol
- O=CCC(C#CF)OCO: barrier 274 ± 3 kJ/mol


CC1=C(C)[C@@H](C)[C@H](C)O1
- C=CC(C)/C(C)=C(/C)O: barrier 272 ± 2 kJ/mol
- C=C[C@H](C)[C@H](C)C(C)=O: barrier 302 ± 2 kJ/mol
- CC(=O)/C(C)=C\C(C)C: barrier 316 ± 2 kJ/mol
- C=C=C(C)[C@@H](C)[C@H](C)O: barrier 351 ± 2 kJ/mol


C=C1C[C@@H](N)O[C@@H](C)N1
- C=C(CC=N)NC(C)O: barrier 244 ± 3 kJ/mol
- CC1=N[C@H](C)O[C@H](N)C1: barrier 253 ± 3 kJ/mol
- C=C1C=COC(C)N1.N: barrier 295 ± 3 kJ/mol
- C[C@H]1CC(=N)C[C@@H](N)O1: barrier 331 ± 9 kJ/mol
- C=COC(N)CC(=C)N: barrier 339 ± 3 kJ/mol
- C.C=C1CC(N)OC=N1: barrier 402 ± 3 kJ/mol
- C=C(C)NC(C)OC=N: barrier 425 ± 3 kJ/mol


FCN=C=S.[SiH4]
- FCN([SiH3])C=S: barrier 151 ± 2 kJ/mol
- FC/N=C/S[SiH3]: barrier 172 ± 2 kJ/mol